Easiest reactions found, calculated (electronic energies, gas phase; products apart; closed-shell steps only)

**F[C@]1(Cl)OCC=C[C@H]1Cl**
  Cl.FC1(Cl)C=CC=CO1   barrier 211 ± 3 kJ/mol, ΔE 39 ± 3 kJ/mol  (loss of hydrogen chloride)
  C=C[C@@H](Cl)[C@@H](Cl)C(=O)F   barrier 222 ± 3 kJ/mol, ΔE -20 ± 3 kJ/mol
  ClC1=C(Cl)OCC=C1.F   barrier 238 ± 3 kJ/mol, ΔE 82 ± 3 kJ/mol  (loss of hydrogen fluoride)
  C=C[C@H](F)[C@@H](Cl)C(=O)Cl   barrier 266 ± 3 kJ/mol, ΔE 11 ± 3 kJ/mol
  O=C(F)C(Cl)/C=C\CCl   barrier 286 ± 3 kJ/mol, ΔE -18 ± 3 kJ/mol
  OC/C=C\C(Cl)=C(\F)Cl   barrier 336 ± 3 kJ/mol, ΔE 103 ± 3 kJ/mol
  O=C/C=C\[C@@H](Cl)[C@@H](F)Cl   barrier 417 ± 9 kJ/mol, ΔE 35 ± 3 kJ/mol

**CSC1=CCC=N1**
  CSC1=NCC=C1   barrier 105 ± 2 kJ/mol, ΔE -28 ± 2 kJ/mol  ([1,5] hydrogen shift)
  CSC1=NC=CC1   barrier 120 ± 2 kJ/mol, ΔE -22 ± 2 kJ/mol  ([1,5] hydrogen shift)
  C[N+]1=CCC=C1[S-]   barrier 291 ± 2 kJ/mol, ΔE 55 ± 2 kJ/mol  ([1,3] shift of a group)

**C#C/C(=C\CC)COCC**
  C#CC(=C)CCC.CC=O   barrier 211 ± 2 kJ/mol, ΔE 20 ± 2 kJ/mol  (loss of acetaldehyde)
  C#CC(=C)/C=C/C.CCO   barrier 337 ± 2 kJ/mol, ΔE 54 ± 2 kJ/mol  (loss of ethanol)

**CO/C(=C/C#N)C1CC1**
  COC1=CCCC2=NC12   barrier 269 ± 9 kJ/mol, ΔE 103 ± 3 kJ/mol
  COC(C=C=N)=C1CC1   barrier 316 ± 3 kJ/mol, ΔE 155 ± 3 kJ/mol  ([1,5] hydrogen shift)
  N=C=CC1(C2CC2)CO1   barrier 408 ± 3 kJ/mol, ΔE 136 ± 3 kJ/mol
  COC(=C=C=N)C1CC1   barrier 440 ± 3 kJ/mol, ΔE 139 ± 3 kJ/mol

**CNCc1nnc(C)c(S)n1**
  CNCc1nnc(C)c(=S)[nH]1   barrier 126 ± 3 kJ/mol, ΔE -24 ± 3 kJ/mol  (hydrogen shift)
  C=NCC1=NN=C(C)C(S)N1   barrier 292 ± 3 kJ/mol, ΔE 57 ± 3 kJ/mol
  C=NC.Cc1nn[c-][nH+]c1S   barrier 313 ± 3 kJ/mol, ΔE 333 ± 3 kJ/mol
  C=NC.CC1=C(S)N=C=NN1   barrier 390 ± 3 kJ/mol, ΔE 344 ± 3 kJ/mol

**C/[O+]=C\C1CO1**
  COCC1=[O+]C1   barrier 136 ± 1 kJ/mol, ΔE 69 ± 1 kJ/mol  ([1,2] hydrogen shift)
  C[O+]1CC1C=O   barrier 161 ± 1 kJ/mol, ΔE 18 ± 1 kJ/mol  ([1,4] shift of a group)